Calculated reactions, lowest barriers found (gas phase, electronic energies; products apart; machine-learned potential, ±0.4 kcal/mol)

From O=C1CC(Br)C1

| product | barrier (kcal/mol) | reaction energy (kcal/mol) |
|---|---|---|
| C=C=O.C=CBr | 53.0 | 26.1 |
| Br.O=C1C=CC1 | 57.5 | 21.9 |
| CC(Br)C=C=O | 79.6 | -0.8 |
| OC1=CC(Br)C1 | 79.7 | 11.6 |